Calculated relative energies of isomers, kcal/mol (gas phase, electronic energies; best shapes found; ±0.8 kcal/mol)

C=C(Cl)/C(=N/C(C)CC)OC  0
C=CCC/N=C(\OC)C(C)Cl  1
CO/C(=C(/C)Cl)N1CCC1C  14

C=CN[C@@H]1SCN2CC[C@]12C  0
C=C/N=C/C1(C)CCN1CS  14
C/C=N/[C@@H]1C[C@]12CCN2CS  25
C=C/N=C/C1(C)CC[NH+]1C[S-]  29

CCC(=O)[C@@H](F)[C@](C)(S)NC  0
CCC(=O)[C@@H](F)[C@](C)([S-])[NH2+]C  9
C/C=C(/O)[C@@H](F)[C@](C)(S)NC  13

C/N=C\SN=C=O  0
C/N=C(\S)OC#N  12
C/N=C(/S)OC#N  15
CN1SC1OC#N  35
C/[N+]([S-])=C/OC#N  37